Computed reactions, easiest found (gas phase, no zero-point energy; products apart; ±2 kJ/mol)

C1=CC2(C1)OCS2
1. C=S.O=C1C=CC1; Ea = 129 kJ/mol   energy change 17 kJ/mol  (retro-[2+2] cycloaddition)
2. C=C/C=C1/OCS1; Ea = 129 kJ/mol   energy change -57 kJ/mol  (ring opening)
3. C=O.S=C1C=CC1; Ea = 173 kJ/mol   energy change 29 kJ/mol  (retro-[2+2] cycloaddition)